Computed reactions and their energies (gas phase, electronic energies; reactants and products apart; closed-shell steps only; machine-learned potential, ±0.7 kcal/mol)

reaction, reaction energy (kcal/mol)
CC(C)(C)O.ClC1CNOC1 -> CC(C)(C)OCC(Cl)CNO | -7.6
CC1=C2C(=CCN(C)[SiH]2C)N1 -> CC(=N)C1=C=CCN(C)[SiH]1C | +6.2
CC1=C2C(=CCN(C)[SiH]2C)N1 -> CC1NC2=CCN(C)[Si](C)=C21 | +16.3
CC1=C2C(=CCN(C)[SiH]2C)N1 -> CC1=N[C@H]2[C@@H]3CN(C)[Si@@H](C)[C@@]132 | +6.3
CSCS(=O)(=O)Cl -> CSC=S(=O)=O.Cl | +51.8
CSCS(=O)(=O)Cl -> CSC=S(=O)(O)Cl | +41.0
CSCS(=O)(=O)Cl -> C=S.C=S(=O)(O)Cl | +71.2
CSCS(=O)(=O)Cl -> CSC(Cl)[SH](=O)=O | +17.8
CC1=CCCC1(NO)OC#N -> CC1=CCC/C1=[NH+]\[O-].N=C=O | -11.6
CC1=CCCC1(NO)OC#N -> CC1=C(NO)CCC1N=C=O | -20.9
C/C(Br)=C(\NN)C(C)(Br)CN -> C=C(Br)C(=N)C(C)(Br)CN.N | -14.6
C/C(Br)=C(\NN)C(C)(Br)CN -> Br.C=C(CN)/C(NN)=C(/C)Br | +16.5
C/C(Br)=C(\NN)C(C)(Br)CN -> C/C(Br)=C(/NN)C(C)Br.C=N | +17.8
C/C(Br)=C(\NN)C(C)(Br)CN -> C[C@](Br)(CN)[C@@H]1N(N)[C@@]1(C)Br | +4.5
C/C(Br)=C(\NN)C(C)(Br)CN -> C[C@H](Br)C1([C@](C)(Br)CN)NN1 | -2.4
C/C(Br)=C(\NN)C(C)(Br)CN -> CC(Br)=C=NN.CC(Br)CN | +22.2
CC(=O)C(=C=N)OC(N)O -> CC(=O)C(=O)C=N.NC=O | -13.3
CC(=O)C(=C=N)OC(N)O -> CC(=O)C(=O)C=N.N=CO | -2.6
CC(=O)C(=C=N)OC(N)O -> CC(=O)C(=C=N)OC=O.N | +3.1
CNC1BC(C)(C)O1 -> C/[NH+]=C\[BH2-]CC(C)=O | -23.0
CNC1BC(C)(C)O1 -> C=[NH+]C1[BH2-]C(C)(C)O1 | +15.1
CC#CC1=CCS1 -> C=CC(=S)C#CC | -3.8
CC#CC1=CCS1 -> CC#C[C-]1CC=[S+]1 | +37.6
CC#CC1=CCS1 -> C=C=C=C1CCS1 | +8.5